Loss of formaldehyde, calculated (electronic energies, gas phase; products apart; closed-shell steps only; from a machine-learned potential, ±0.6 kcal/mol)

(reaction energy; kcal/mol)
C=C=C(CCO)SC>>C=CC(=C)SC.C=O  7.1
C=C=C(CO)C(C)(O)NC>>C=O.CC#CC(C)(O)NC  19.2
COC(C)(O)N=C(C)C>>C/C(O)=N/C(C)C.C=O  11.9
O=C(Br)C(Cl)CO>>C=O.O/C(Br)=C\Cl  37.2
OCC1OCC=C1CF>>C=O.FCC1=COCC1  19.3
COC1CCOCC1=O>>C=O.OC1=CCCOC1  17.8
CN/C(N)=C(\Cl)C(C)CO>>C/C=C(/Cl)C(N)NC.C=O  29.8
CC[C@@H](OC)[C@H](C)/C=C/O>>C=O.CCCC(C)/C=C/O  11.2
CCC(C)(Br)CO>>C=O.CCC(C)Br  21.7